Calculated reaction path (electronic energies, gas phase; ±0.7 kcal/mol)

CNC1CC/C(=C(\C)O)C1 → C.CNC1CCC(=C=O)C1 (loss of methane)

25
reactant, positions in Å
C -3.073 0.108 1.753
N -2.159 -0.965 1.391
C -0.824 -0.495 1.075
C 0.124 -1.641 0.735
C 1.344 -0.945 0.127
C 0.740 0.240 -0.598
C 1.337 0.979 -1.532
C 2.726 0.804 -2.043
O 0.616 2.008 -2.104
C -0.677 0.458 -0.127
H -2.712 0.584 2.664
H -3.179 0.884 0.986
H -4.056 -0.307 1.961
H -2.525 -1.464 0.588
H -0.445 0.013 1.968
H -0.353 -2.280 -0.014
H 0.354 -2.256 1.603
H 2.011 -0.612 0.927
H 1.919 -1.602 -0.525
H 3.230 -0.016 -1.540
H 3.313 1.712 -1.882
H 2.721 0.599 -3.116
H 1.185 2.479 -2.715
H -1.390 0.169 -0.909
H -0.877 1.502 0.112

25
transition state, 90.0 kcal/mol above the reactant
C -3.097 -0.121 1.787
N -2.143 -1.125 1.342
C -0.866 -0.568 0.946
C 0.113 -1.645 0.487
C 1.257 -0.873 -0.179
C 0.575 0.374 -0.696
C 1.085 1.385 -1.396
C 2.864 1.065 -1.763
O 0.736 2.516 -1.897
C -0.862 0.427 -0.232
H -2.698 0.377 2.670
H -3.320 0.649 1.039
H -4.029 -0.607 2.070
H -2.531 -1.638 0.559
H -0.447 -0.061 1.822
H -0.391 -2.273 -0.253
H 0.438 -2.287 1.303
H 2.026 -0.627 0.560
H 1.741 -1.457 -0.963
H 3.281 0.933 -0.774
H 3.476 1.810 -2.301
H 2.821 0.165 -2.361
H 2.045 2.041 -2.015
H -1.547 0.062 -1.006
H -1.176 1.434 0.038

25
product, 15.5 kcal/mol relative to the reactant
C -3.322 -0.358 2.011
N -2.279 -1.202 1.448
C -1.119 -0.465 0.996
C -0.045 -1.377 0.414
C 0.946 -0.427 -0.260
C 0.042 0.713 -0.717
C 0.415 1.696 -1.495
C 4.039 0.733 -1.996
O 0.748 2.575 -2.190
C -1.348 0.573 -0.125
H -2.931 0.150 2.892
H -3.705 0.405 1.323
H -4.156 -0.981 2.329
H -2.653 -1.738 0.675
H -0.704 0.057 1.864
H -0.508 -2.025 -0.335
H 0.414 -2.010 1.169
H 1.683 -0.073 0.461
H 1.485 -0.896 -1.082
H 4.088 0.500 -0.936
H 5.024 1.028 -2.347
H 3.708 -0.143 -2.546
H 3.341 1.548 -2.158
H -2.053 0.157 -0.851
H -1.757 1.513 0.242

Bond lengths, start to saddle to product (Å; atoms in order): C7-C8 1.49, 1.84, 3.78; O9-H23 0.96, 1.40, 2.79; C8-H23 2.37, 1.30, 1.09